Lowest calculated barriers found (gas phase, no zero-point energy; relative to separate molecules; products apart, ions in contact; closed-shell steps only; machine-learned potential)

reaction, barrier, reaction energy (kcal/mol)
CN1C=C1OCl.N/C(F)=C/N=O>>C/N=C/C(=O)C(N=O)C(=N)F.Cl,-3 ± 1,-120 ± 1
CN1C=C1OCl.N/C(F)=C/N=O>>CN1CC1=O.N=C(F)C=[N+]=O.[Cl-],11 ± 1,-57 ± 2
C/C=C(\NN)C(C)OC>>C/C=C(/CC)NN.C=O,51 ± 1,12 ± 1
C/C=C(\NN)C(C)OC>>CC(C)[C@@]1(NN)O[C@H]1C,78 ± 1,-1 ± 1
C/C=C(\NN)C(C)OC>>CC(C)[C@@]1(NN)O[C@@H]1C,82 ± 1,-3 ± 1